Lowest calculated barriers found (electronic energies, gas phase; reactants and products apart; closed-shell steps only)

reaction, barrier, reaction energy (kcal/mol)
CC[C@]1(OC)CCC[C@H]1C>>CCC1=CCCC1C.CO,64.8 ± 0.4,13.8 ± 0.4
CC[C@]1(OC)CCC[C@H]1C>>CCC1=C(C)CCC1.CO,108.5 ± 0.4,12.4 ± 0.4
C[C@]12N[C@H]1[BH2-][NH2+]2>>CC1=[NH+][BH2-]C1N,39.0 ± 0.5,-16.7 ± 0.4
C[C@]12N[C@H]1[BH2-][NH2+]2>>CC1=NC[BH2-][NH2+]1,46.9 ± 0.4,-28.2 ± 0.4
C[C@]12N[C@H]1[BH2-][NH2+]2>>CC1(C=N)[BH2-][NH2+]1,58.1 ± 2.0,-17.2 ± 0.4
COc1cc(F)sc1OC>>COC1=C[C@H](F)S[C@@]12CO2,82.9 ± 0.7,3.7 ± 0.7
CCN.Cl/C=C/C1CC1>>CCNC(Cl)CC1CC1,53.2 ± 0.6,-26.8 ± 0.7